Computed reactions, easiest found (gas phase, no zero-point energy; reactants and products apart; closed-shell steps only; ±0.02 eV)

From N#C/C=C\CCl.NN
1. N=C=CC(CCl)NN; ΔE = +0.14 eV   activation energy 1.75 eV
2. N#CC(CCCl)NN; ΔE = -0.87 eV   activation energy 2.07 eV

---

From C#CC/C=C/CCl
1. C=C1CC1/C=C/Cl; ΔE = +0.19 eV   activation energy 2.38 eV
2. C=C1CC1/C=C\Cl; ΔE = +0.15 eV   activation energy 2.43 eV
3. C#C/C=C\C=C.Cl; ΔE = +0.49 eV   activation energy 2.51 eV
4. C#CCCl.C=C=C; ΔE = +1.70 eV   activation energy 3.10 eV
5. ClC/C=C/C1C=C1; ΔE = +0.79 eV   activation energy 3.17 eV
6. C#CCC=C=C.Cl; ΔE = +1.30 eV   activation energy 3.32 eV